Computed activation energies (gas phase, no zero-point energy; from a machine-learned potential)

# CCC#CC(Cl)N1CC1
- CC=C=C=CN1CC1.Cl: barrier 47.4 ± 0.7 kcal/mol  (loss of hydrogen chloride)
- C1=NC1.CCC=C=CCl: barrier 58.7 ± 0.7 kcal/mol
- CCC#C/C=N/CCCl: barrier 59.0 ± 0.6 kcal/mol
- CC=C=[C-]C(Cl)[NH+]1CC1: barrier 63.9 ± 0.7 kcal/mol  ([1,5] hydrogen shift)
- CCC#C/C(Cl)=N\CC: barrier 70.0 ± 2.1 kcal/mol
- C=C=C(C)C(Cl)N1CC1: barrier 87.0 ± 2.1 kcal/mol  ([1,3] shift of a group)

---

# COC(BN)C(C)=C=O
- COC1C(C)=C1OBN: barrier 45.5 ± 0.6 kcal/mol
- C/C(C=O)=C\BN.C=O: barrier 45.8 ± 0.7 kcal/mol  (loss of formaldehyde)
- CO[C@H]1BNC(=O)[C@H]1C: barrier 57.0 ± 0.6 kcal/mol
- CO[C@H]1BNC(=O)[C@@H]1C: barrier 58.4 ± 0.7 kcal/mol
- CC(=O)C(C)(BN)C=O: barrier 71.1 ± 0.6 kcal/mol